Computed activation energies (gas phase, no zero-point energy; relative to separate molecules; closed-shell steps only)

# CC[C@@]1(N)[C@H](C)[C@H]1O

| product | barrier (kJ/mol) | kind |
|---|---|---|
| CCC(=N)C(C)CO | 214 ± 2 |  |
| CCC(N)(C=O)CC | 291 ± 3 |  |
| CC[C@]1([NH3+])[C-](O)[C@H]1C | 297 ± 2 | [1,3] hydrogen shift |
| CCC(=N)C(O)CC | 357 ± 2 |  |

# COOC1(C)C=C(C)OOC1

| product | barrier (kJ/mol) | kind |
|---|---|---|
| C=O.COO/C(C)=C/C(C)=O | 60 ± 2 | retro-[4+2] cycloaddition |

# CC([SiH3])(P)S.N/C=N\C=O

| product | barrier (kJ/mol) | kind |
|---|---|---|
| C[C@@]([SiH3])(P)S[C@H](N)/N=C\O | 71 ± 3 | addition |
| CC(P)(S)[SiH2]O/C=N\CN | 85 ± 3 | addition |
| CC([SiH3])(S)PO/C=N\CN | 177 ± 3 | addition |
| N[C@@H](C[C@@]([SiH3])(P)S)/N=C\O | 229 ± 3 | addition |

# CSC(F)CCN(O)P

| product | barrier (kJ/mol) | kind |
|---|---|---|
| CSC(F)CCN=[PH2]O | 198 ± 9 | [1,2] shift of a group |
| CSC(F)C/C=N/P.O | 254 ± 3 | loss of water |
| CS.ON(P)C/C=C/F | 306 ± 3 | loss of methanethiol |

# CC(=O)SN1CC(N)OC1=O

| product | barrier (kJ/mol) | kind |
|---|---|---|
| CC(=O)SN(CC=N)C(=O)O | 163 ± 3 |  |
| CC(=O)SN(CC=O)C(N)=O | 254 ± 3 |  |
| CC(O)=S.NC1C=NC(=O)O1 | 284 ± 3 |  |
| C=C(O)SN1CC(N)OC1=O | 329 ± 3 | [1,3] hydrogen shift |

# COC(C)([O-])/C=C/c1ccc(C)cc1

| product | barrier (kJ/mol) | kind |
|---|---|---|
| COC([CH-]c1ccc(C)cc1)C(C)=O | 48 ± 2 | [1,2] shift of a group |

# CCN1OCCC1C

| product | barrier (kJ/mol) | kind |
|---|---|---|
| C/C=N/CC.CC=O | 286 ± 2 | loss of acetaldehyde |
| C=CCCONCC | 290 ± 2 |  |
| C/C=N/C(C)CCO | 308 ± 2 |  |

# CN1SCC[SiH]1ON

| product | barrier (kJ/mol) | kind |
|---|---|---|
| CN1SCCO[SiH]1N | 206 ± 9 |  |
| CCSN(C)[SiH]1NO1 | 287 ± 2 |  |
| CN[SiH](CC=S)ON | 291 ± 2 |  |
| C=C[SiH](ON)N(C)S | 298 ± 3 |  |
| C=NSCC[SiH2]ON | 303 ± 2 |  |
| CN1[SiH2]CCS1.N=O | 344 ± 3 |  |

# C/C=C(/CBr)C(O)CC

| product | barrier (kJ/mol) | kind |
|---|---|---|
| Br.C=CC(=C)C(O)CC | 216 ± 3 | loss of hydrogen bromide |
| C=C.CC/C(=C/O)CBr | 245 ± 3 | loss of ethylene |
| C=C/C(=C/CC)CBr.O | 268 ± 3 | loss of water |
| CC[C@@H]1O[C@]1(CC)CBr | 296 ± 3 |  |

# CC1(N)C=CN1.FC1=CCOC1

| product | barrier (kJ/mol) | kind |
|---|---|---|
| C[C@@]1(N)NC[C@H]1[C@@H]1COC=C1F | 190 ± 4 | addition |
| CC1(N)[CH-]C2C3COCC3(F)[NH+]21 | 208 ± 4 | [2+2] cycloaddition |

# CC/C=C/[SiH2]/N=N\SCN

| product | barrier (kJ/mol) | kind |
|---|---|---|
| CC/C=C/[SiH2]SCN.N#N | 63 ± 3 | loss of nitrogen |
| C=N.CC/C=C/[SiH2]NN=S | 165 ± 3 |  |

# CC1(N)C=C1N.FC1CSS1

| product | barrier (kJ/mol) | kind |
|---|---|---|
| C/C(N)=C/[C-](N)[S+]1SCC1F | 74 ± 3 |  |
| C[C@@]1(N)C[C@]1(N)[C@@]1(F)CSS1 | 289 ± 3 | addition |